Computed reactions, easiest found (gas phase, electronic energies; products apart, ions in contact; closed-shell steps only)

C=C(C)C(C)(C)C(=O)OCC

| product | barrier (kJ/mol) | reaction energy (kJ/mol) | kind |
|---|---|---|---|
| C=C.C=C(C)C(C)(C)C(=O)O | 225 ± 2 | 77 ± 2 | loss of ethylene |
| C=C1CC(O)(OCC)C1(C)C | 311 ± 2 | 116 ± 2 |  |
| C#CC.CCOC(O)=C(C)C | 338 ± 2 | 261 ± 2 |  |

CC1=C[C@@](N)(C=N)C[C@@H](Cl)C1

| product | barrier (kJ/mol) | reaction energy (kJ/mol) | kind |
|---|---|---|---|
| CC1=CC(N)(C=N)CC=C1.Cl | 227 ± 3 | 81 ± 3 | loss of hydrogen chloride |
| CC1=CC([NH3+])(C=N)C=CC1.[Cl-] | 248 ± 3 | 134 ± 3 | loss of chloride |
| C=N.CC1=CC(Cl)CC(N)=C1 | 273 ± 3 | 91 ± 3 |  |
| C[C@@H]1C[C@H](Cl)C[C@@]2(C=N)N[C@@H]12 | 357 ± 3 | 43 ± 3 |  |

CO/C([O-])=C1\C(=O)NC(=O)C1C[S+](C)C

| product | barrier (kJ/mol) | reaction energy (kJ/mol) | kind |
|---|---|---|---|
| CO/C(O)=C1\C(=O)NC(=O)C1[CH-][S+](C)C | 95 ± 4 | 84 ± 4 | [1,5] hydrogen shift |

C/C=C1/NC2=C1C2

| product | barrier (kJ/mol) | reaction energy (kJ/mol) | kind |
|---|---|---|---|
| C=C1[C]N/C1=C/C | 14 ± 2 | -167 ± 2 | ring opening |
| CC=C=C1CC1=N | 121 ± 3 | -189 ± 3 | ring opening |
| C=CC1=CC[C]N1 | 165 ± 3 | -287 ± 2 |  |
| C=CC1=C2CC2N1 | 260 ± 3 | -70 ± 2 | [1,5] hydrogen shift |

CN=C=N/C=N\C(C)(Cl)Cl

| product | barrier (kJ/mol) | reaction energy (kJ/mol) | kind |
|---|---|---|---|
| C/N=C(Cl)/N=C\N=C(/C)Cl | 71 ± 3 | -29 ± 3 | [1,5] shift of a group |
| C=NC1=NC1NC(C)(Cl)Cl | 309 ± 3 | 111 ± 3 |  |
| C/N=C1/CC(Cl)(Cl)NC=N1 | 384 ± 3 | -100 ± 3 |  |

C/C=C(\C#N)C(N)(N)CC

| product | barrier (kJ/mol) | reaction energy (kJ/mol) | kind |
|---|---|---|---|
| C/C=C(\C#N)C(=N)CC.N | 254 ± 3 | 46 ± 3 | loss of ammonia |
| C/C=C(\C#N)C(=N)N.CC | 398 ± 9 | 36 ± 3 | loss of ethane |

N=CC1=COC(=O)CO1

| product | barrier (kJ/mol) | reaction energy (kJ/mol) | kind |
|---|---|---|---|
| O=C1COC2=CNC2O1 | 242 ± 3 | 119 ± 3 | ring closure (ring of 4) |
| C=C=O.N=CC(=O)C=O | 294 ± 3 | 131 ± 3 | retro-[4+2] cycloaddition |
| N=CC(C=O)OC=C=O | 324 ± 3 | 160 ± 3 |  |
| N=CC1=COC(O)=CO1 | 333 ± 3 | 101 ± 3 | [1,3] hydrogen shift |
| N=C/C(=C/O)OC=C=O | 341 ± 3 | 153 ± 3 |  |
| C#N.O=C1COC=CO1 | 444 ± 3 | 58 ± 3 | loss of hydrogen cyanide |

CCC(C)(C#CON)CN

| product | barrier (kJ/mol) | reaction energy (kJ/mol) | kind |
|---|---|---|---|
| C=N.CCC(C)=C=CON | 192 ± 3 | 56 ± 3 |  |
| C=C.CC(=C=CON)CN | 226 ± 3 | 68 ± 3 | loss of ethylene |